Computed reactant, transition state and product (gas phase, no zero-point energy; ±0.6 kcal/mol)

CCCC(=S)C(C)C → C=CCC(S)C(C)C

Reactant (Å):
C 1.23 2.52 -0.50
C -0.20 2.02 -0.35
C -0.49 0.75 -1.17
C 0.26 -0.44 -0.65
S 1.56 -1.05 -1.41
C -0.32 -1.06 0.61
C 0.73 -1.61 1.57
C -1.31 -2.15 0.20
H 1.95 1.79 -0.16
H 1.37 3.44 0.08
H 1.45 2.74 -1.54
H -0.90 2.79 -0.67
H -0.42 1.83 0.71
H -0.22 0.93 -2.21
H -1.56 0.54 -1.11
H -0.88 -0.27 1.12
H 1.44 -0.84 1.86
H 1.28 -2.42 1.09
H 0.24 -2.00 2.46
H -2.07 -1.77 -0.49
H -0.77 -2.96 -0.31
H -1.81 -2.56 1.08

Transition state (Å), 58.1 kcal/mol above it:
C 1.27 2.47 -1.02
C 0.01 1.95 -0.50
C -0.59 0.78 -1.17
C 0.30 -0.08 -0.23
S 1.78 -0.69 -0.92
C -0.54 -0.91 0.75
C 0.29 -1.40 1.93
C -1.19 -2.08 0.02
H 1.97 1.59 -1.06
H 1.70 3.27 -0.41
H 1.18 2.78 -2.06
H -0.51 2.42 0.32
H 0.71 0.77 0.47
H -0.32 0.66 -2.21
H -1.65 0.65 -0.99
H -1.33 -0.25 1.13
H 0.74 -0.56 2.47
H 1.10 -2.04 1.58
H -0.33 -1.95 2.63
H -1.77 -1.75 -0.84
H -0.42 -2.76 -0.35
H -1.85 -2.63 0.69

Product (Å), at +6.2 kcal/mol:
C 0.85 2.87 -1.78
C 0.28 2.41 -0.66
C -0.40 1.08 -0.55
C 0.28 0.15 0.45
S 1.89 -0.44 -0.17
C -0.60 -1.05 0.83
C 0.06 -1.90 1.91
C -1.01 -1.92 -0.36
H 2.29 0.75 -0.63
H 1.34 3.84 -1.80
H 0.83 2.30 -2.69
H 0.32 3.00 0.24
H 0.47 0.71 1.37
H -0.45 0.61 -1.53
H -1.43 1.24 -0.21
H -1.51 -0.62 1.26
H 0.37 -1.29 2.76
H 0.94 -2.41 1.52
H -0.63 -2.67 2.27
H -1.56 -1.35 -1.11
H -0.13 -2.35 -0.85
H -1.64 -2.73 -0.03

Bond lengths, start to saddle to product (Å; atoms in order): C1–H9 1.09, 1.13, 2.81; C2–H13 1.09, 1.68, 2.65; C4–H13 2.73, 1.18, 1.09; S5–H9 3.12, 2.30, 1.34


CSC[C@H]1O[C@@H]1[C@H](C)CF → CC(CF)C([O-])C1C[S+]1C

Reactant (Å):
C 2.99 2.28 -0.16
S 1.84 2.48 -1.53
C 0.32 1.92 -0.74
C 0.32 0.46 -0.40
O 0.94 0.10 0.85
C -0.48 -0.06 0.71
C -1.02 -1.47 0.77
C -0.24 -2.45 -0.10
C -2.47 -1.48 0.36
F -3.22 -0.67 1.20
H 3.96 2.63 -0.52
H 2.69 2.89 0.69
H 3.07 1.24 0.15
H 0.13 2.52 0.16
H -0.47 2.13 -1.46
H 0.57 -0.20 -1.22
H -1.05 0.66 1.29
H -0.96 -1.79 1.81
H -0.53 -3.47 0.13
H 0.83 -2.35 0.08
H -0.43 -2.28 -1.16
H -2.89 -2.48 0.41
H -2.60 -1.09 -0.66

Transition state (Å), 59.1 kcal/mol above it:
C 2.63 1.92 0.07
S 1.52 1.80 -1.32
C -0.08 2.22 -0.51
C -0.39 0.80 -0.44
O 0.83 0.22 1.38
C -0.39 0.01 0.82
C -0.70 -1.48 0.61
C 0.34 -2.16 -0.27
C -2.08 -1.72 0.05
F -3.06 -1.22 0.90
H 3.55 1.43 -0.22
H 2.80 2.97 0.31
H 2.12 1.36 0.88
H 0.09 2.69 0.45
H -0.68 2.80 -1.20
H -0.62 0.34 -1.40
H -1.24 0.43 1.41
H -0.66 -1.92 1.61
H 0.22 -3.24 -0.25
H 1.33 -1.90 0.09
H 0.27 -1.83 -1.31
H -2.27 -2.78 -0.08
H -2.22 -1.22 -0.92

Product (Å), at +45.4 kcal/mol:
C 2.14 1.26 -0.51
S 0.61 1.53 -1.43
C -0.45 2.43 -0.26
C -0.82 1.01 -0.33
O 0.44 0.71 1.70
C -0.55 0.20 0.98
C -0.44 -1.33 0.71
C 0.95 -1.74 0.25
C -1.45 -1.86 -0.29
F -2.74 -1.41 0.00
H 2.63 0.41 -0.96
H 2.74 2.16 -0.63
H 1.82 1.06 0.53
H 0.09 2.65 0.66
H -1.04 3.19 -0.74
H -1.63 0.73 -0.98
H -1.57 0.33 1.43
H -0.63 -1.79 1.68
H 1.06 -2.83 0.27
H 1.68 -1.30 0.92
H 1.15 -1.41 -0.77
H -1.48 -2.95 -0.28
H -1.22 -1.53 -1.30

Changing bonds at start, saddle and product (Å; atoms numbered as listed): C4–O5 1.44, 2.27, 2.40; S2–C4 2.77, 2.33, 1.88